Calculated reactions, lowest barriers found (electronic energies, gas phase; products apart; closed-shell steps only; machine-learned potential)

Reactions of C=COCC(=C)c1ccncc1
  C=C(CCC=O)c1ccncc1   ΔE = -0.79 ± 0.04 eV, barrier 1.27 ± 0.04 eV  ([3,3] sigmatropic shift)
  c1cc([C@@]23CO[C@@H](C2)C3)ccn1   ΔE = -0.17 ± 0.04 eV, barrier 2.15 ± 0.09 eV
  C=C1CO[C@H]2C[C@@H]3C=N[C@H]2C=C13   ΔE = 1.65 ± 0.04 eV, barrier 2.57 ± 0.04 eV


Reactions of C=C(SC)/C(S)=C(/C)CC
  CCC1(C)CC(SC)=C1S   ΔE = 0.14 ± 0.03 eV, barrier 1.62 ± 0.03 eV  (ring closure (ring of 4))


Reactions of C1=CC(c2ccccc2)CO1
  O=C[C@H]1C[C@H]1c1ccccc1   ΔE = 0.19 ± 0.02 eV, barrier 2.49 ± 0.02 eV  ([1,3] shift of a group)
  C/C(=C\C=O)c1ccccc1   ΔE = -0.22 ± 0.02 eV, barrier 2.84 ± 0.02 eV


Reactions of O=C(Br)C(=O)CO
  O=C(Br)CO.[C-]#[O+]   ΔE = -0.10 ± 0.02 eV, barrier 1.24 ± 0.02 eV  (loss of carbon monoxide)
  Br.O=C1COC1=O   ΔE = 0.66 ± 0.02 eV, barrier 1.43 ± 0.02 eV  (loss of hydrogen bromide)
  O=C/C(O)=C(\O)Br   ΔE = 0.24 ± 0.02 eV, barrier 2.57 ± 0.02 eV
  Br.O=CC(=O)C=O   ΔE = 1.14 ± 0.02 eV, barrier 2.73 ± 0.02 eV  (loss of hydrogen bromide)
  O=C(Br)/C(O)=C\O   ΔE = -0.10 ± 0.02 eV, barrier 3.18 ± 0.02 eV  ([1,3] hydrogen shift)